Easiest reactions found, calculated (gas phase, electronic energies; products apart; ±0.03 eV)

**O=S(=O)(O)OCCCCO**

| product | barrier (eV) | reaction energy (eV) | kind |
|---|---|---|---|
| O=S(=O)([O-])[OH+]CCCCO | 1.18 | +0.46 |  |
| C=CCCO.O=S(=O)(O)O | 1.95 | +0.91 |  |
| O.O=S1(=O)OCCCCO1 | 2.65 | +0.26 | loss of water |
| C=CCCOS(=O)(=O)O.O | 2.88 | +0.74 | loss of water |
| CCC[O+](CO)S(=O)(=O)[O-] | 3.19 | +0.84 |  |
| C=O.CCCOS(=O)(=O)O | 3.75 | +0.99 | loss of formaldehyde |

**C#C/C(=N\CS)NCC#N**

| product | barrier (eV) | reaction energy (eV) | kind |
|---|---|---|---|
| C=NC(=C=CS)NCC#N | 1.49 | +0.23 | [1,5] shift of a group |
| C#C/C(NC[S-])=[NH+]/CC#N | 1.60 | +1.05 | [1,3] hydrogen shift |
| C=C=C(/N=C\S)NCC#N | 1.75 | +0.15 | [1,5] hydrogen shift |
| N#CCNC1=C=CSCN1 | 2.26 | +0.19 |  |
| C=C1SCN=C1NCC#N | 2.47 | -1.75 |  |
| C#C.N#CCN=C=NCS | 3.56 | +1.24 | loss of acetylene |

**C=C=CN1CC=NC(F)(F)O1**

| product | barrier (eV) | reaction energy (eV) | kind |
|---|---|---|---|
| C=C1/C=N\C/C=N\C(F)(F)O1 | 1.70 | -1.95 | [1,3] shift of a group |
| C#C/C=N/C/C=N\C(O)(F)F | 2.20 | -1.08 |  |
| C=CN1C(=C)C=NOC1(F)F | 2.21 | -0.97 | [3,3] sigmatropic shift |
| C=C=CN1C=CN=C(F)O1.F | 2.61 | +0.96 | loss of hydrogen fluoride |

**BC1=C(OCC)NCC1**

| product | barrier (eV) | reaction energy (eV) | kind |
|---|---|---|---|
| BC1CCNC1=O.C=C | 1.84 | +0.37 | loss of ethylene |
| BC1(CC)CCNC1=O | 2.51 | -0.81 | [1,3] shift of a group |
| [BH2-]=C1CCN=C1[OH+]CC | 2.84 | +2.02 | [1,3] hydrogen shift |
| BC1CCN=C1OCC | 3.29 | +0.08 |  |
| B/C(=C/C)C(=N)OCC | 3.38 | +0.31 |  |

**N[C@H]1CC(=S)CC[C@H]1N**

| product | barrier (eV) | reaction energy (eV) | kind |
|---|---|---|---|
| C=C(S)CCC(N)C=N | 1.63 | +0.98 |  |
| N[C@@H]1CCC([S-])=C[C@@H]1[NH3+] | 2.23 | +1.42 | [1,3] hydrogen shift |
| N[C@@H]1CC[C@H]([S-])CC1=[NH2+] | 2.34 | +1.88 | hydrogen shift |
| N=CCC[C@@]1(S)C[C@@H]1N | 3.07 | +1.24 |  |

**C=C1O[C@H](O)P[C@@H]1C**

| product | barrier (eV) | reaction energy (eV) | kind |
|---|---|---|---|
| CC(=O)C(C)PC=O | 1.68 | -0.28 |  |
| C=C(O)C(C)PC=O | 1.99 | +0.22 |  |
| C=C1OC=PC1C.O | 2.31 | +0.47 | loss of water |
| CC(=O)C(C)/P=C/O | 2.43 | -0.10 |  |